Calculated reactions (electronic energies, gas phase; relative to separate molecules; machine-learned potential)

{"reactant": "CCO.CN(C)C#N", "reactions_ev": [{"product": "CCOC(=N)N(C)C", "barrier": 1.99, "error": 0.02, "type": "addition"}, {"product": "CCON[C]N(C)C", "barrier": 2.89, "error": 0.03, "type": "addition"}, {"product": "CC/N=C(\\O)N(C)C", "barrier": 3.4, "error": 0.03}, {"product": "CC(O)C#N.CNC", "barrier": 3.58, "error": 0.02}]}

* * *

{"reactant": "CCO.CS(=O)C#N", "reactions_ev": [{"product": "CCOC#N.CSO", "barrier": 1.19, "error": 0.02}, {"product": "CCOC(=N)S(C)=O", "barrier": 2.03, "error": 0.03, "type": "addition"}, {"product": "CC/N=C(\\O)S(C)=O", "barrier": 2.73, "error": 0.03}]}

* * *

{"reactant": "CCO.N#C[SiH3]", "reactions_ev": [{"product": "CCO[SiH2]C#N.[H][H]", "barrier": 1.23, "error": 0.02}, {"product": "CCOC(=N)[SiH3]", "barrier": 2.43, "error": 0.02, "type": "addition"}, {"product": "N#C[SiH2]CCO.[H][H]", "barrier": 3.25, "error": 0.02}, {"product": "C#N.OCC[SiH3]", "barrier": 3.3, "error": 0.02}, {"product": "C#N.CC(O)[SiH3]", "barrier": 3.39, "error": 0.02}]}

* * *

{"reactant": "CCO.COc1ccc(C#N)cc1", "reactions_ev": [{"product": "CCOC(=N)c1ccc(OC)cc1", "barrier": 2.3, "error": 0.04, "type": "addition"}, {"product": "CCOC1CC(OC)=CC=C1C#N", "barrier": 2.74, "error": 0.04, "type": "addition"}, {"product": "CCOC1C=C(OC)C=CC1=C=N", "barrier": 3.17, "error": 0.04, "type": "addition"}]}

* * *

{"reactant": "CCO.N#CCC(=O)O", "reactions_ev": [{"product": "CCO.N#CC=C(O)O", "barrier": 1.1, "error": 0.03}, {"product": "CCOC(=O)CC#N.O", "barrier": 1.69, "error": 0.03}, {"product": "CCOC(=N)CC(=O)O", "barrier": 2.19, "error": 0.03, "type": "addition"}, {"product": "CC#N.CCOC(=O)O", "barrier": 3.37, "error": 0.03}, {"product": "CC(O)C(=N)CC(=O)O", "barrier": 4.01, "error": 0.03, "type": "addition"}]}

* * *

{"reactant": "CCO.N#CCO", "reactions_ev": [{"product": "CCOC(=N)CO", "barrier": 2.14, "error": 0.02, "type": "addition"}, {"product": "CCOCC#N.O", "barrier": 3.26, "error": 0.02}, {"product": "CC/N=C(\\O)CO", "barrier": 3.39, "error": 0.02}, {"product": "CCON[C]CO", "barrier": 3.42, "error": 0.02, "type": "addition"}, {"product": "CC(O)C(=N)CO", "barrier": 3.92, "error": 0.02, "type": "addition"}, {"product": "N=C(CO)CCO", "barrier": 4.06, "error": 0.09, "type": "addition"}]}

* * *

{"reactant": "CC(=O)NC#N.CCO", "reactions_ev": [{"product": "CCOC(C)=O.N#CN", "barrier": 2.01, "error": 0.03}, {"product": "CC(=O)NC(=N)C(C)O", "barrier": 3.81, "error": 0.03, "type": "addition"}]}

* * *

{"reactant": "CCO.N#CC(=O)O", "reactions_ev": [{"product": "CCO.O=C=O.[C-]#[NH+]", "barrier": 0.73, "error": 0.02, "type": "loss of carbon dioxide"}, {"product": "CCOC(=O)C#N.O", "barrier": 1.78, "error": 0.02}, {"product": "CCOC(=N)C(=O)O", "barrier": 2.07, "error": 0.02, "type": "addition"}, {"product": "CCOC(=O)O.[C-]#[NH+]", "barrier": 2.08, "error": 0.02}, {"product": "CCON=C=C(O)O", "barrier": 3.26, "error": 0.03, "type": "addition"}, {"product": "CC(O)C(=O)C#N.O", "barrier": 3.58, "error": 0.02}, {"product": "N#CC(O)(O)CCO", "barrier": 3.62, "error": 0.02, "type": "addition"}]}